Easiest reactions found, calculated (gas phase, electronic energies; products apart; closed-shell steps only; from a machine-learned potential)

Reactant: C=NC1=CCCS1
Product: C1CC2CN=C2S1
Barrier: 40.6 ± 0.5 kcal/mol
Reaction energy: +12.9 ± 0.5 kcal/mol

Reactant: C=NC1=CCCS1
Product: C=NC(=S)/C=C\C
Barrier: 73.0 ± 0.5 kcal/mol
Reaction energy: +11.7 ± 0.5 kcal/mol

Reactant: C=NC1=CCCS1
Product: C/N=C1/C=CCS1
Barrier: 84.7 ± 0.5 kcal/mol
Reaction energy: -10.3 ± 0.5 kcal/mol

* * *

Reactant: O=C(CB(O)O)O/N=C\Cc1ccccc1
Product: O=CCB(O)O.O=N/C=C/c1ccccc1
Barrier: 73.9 ± 1.2 kcal/mol
Reaction energy: +41.1 ± 1.1 kcal/mol

* * *

Reactant: C=C(C)C(F)CCC#N
Product: C=C(C)/C=C/CC#N.F
Barrier: 60.9 ± 0.6 kcal/mol
Reaction energy: +10.7 ± 0.6 kcal/mol

Reactant: C=C(C)C(F)CCC#N
Product: C=C(C)C(F)CC=C=N
Barrier: 94.3 ± 0.6 kcal/mol
Reaction energy: +27.4 ± 0.6 kcal/mol

Reactant: C=C(C)C(F)CCC#N
Product: C[C@@H]1C[C@H](C#N)C[C@@H]1F
Barrier: 95.1 ± 0.6 kcal/mol
Reaction energy: -15.0 ± 0.6 kcal/mol

* * *

Reactant: CS(=O)(=O)CC(F)B(O)O
Product: CS(=O)(=O)/C=C/B(O)O.F
Barrier: 56.5 ± 0.7 kcal/mol
Reaction energy: +11.3 ± 0.7 kcal/mol

Reactant: CS(=O)(=O)CC(F)B(O)O
Product: CS(=O)(O)=CC(F)B(O)O
Barrier: 59.2 ± 0.7 kcal/mol
Reaction energy: +41.8 ± 0.7 kcal/mol

Reactant: CS(=O)(=O)CC(F)B(O)O
Product: C=S(=O)(O)CC(F)B(O)O
Barrier: 64.5 ± 0.7 kcal/mol
Reaction energy: +47.8 ± 0.7 kcal/mol

Reactant: CS(=O)(=O)CC(F)B(O)O
Product: CS1(=O)(OB(O)O)CC1F
Barrier: 64.6 ± 0.7 kcal/mol
Reaction energy: +55.2 ± 0.7 kcal/mol

Reactant: CS(=O)(=O)CC(F)B(O)O
Product: CS1(=O)(O)CC(F)B(O)O1
Barrier: 74.8 ± 0.7 kcal/mol
Reaction energy: +60.4 ± 0.7 kcal/mol

Reactant: CS(=O)(=O)CC(F)B(O)O
Product: CS(=O)(=O)CCF.O=BO
Barrier: 78.6 ± 0.7 kcal/mol
Reaction energy: +24.4 ± 0.7 kcal/mol

Reactant: CS(=O)(=O)CC(F)B(O)O
Product: COB(O)C(F)CS(=O)O
Barrier: 97.5 ± 0.7 kcal/mol
Reaction energy: +18.9 ± 0.7 kcal/mol

* * *

Reactant: C/N=C\OCl
Product: C=NC=O.Cl
Barrier: 31.3 ± 2.0 kcal/mol
Reaction energy: -32.3 ± 0.3 kcal/mol

Reactant: C/N=C\OCl
Product: OCl.[C-]#[N+]C
Barrier: 54.0 ± 0.4 kcal/mol
Reaction energy: +18.8 ± 0.4 kcal/mol

* * *

Reactant: CN(C)CC(=O)O/N=C\CCO
Product: CN(C)CC(=O)OCC/C=N\O
Barrier: 44.5 ± 0.8 kcal/mol
Reaction energy: -7.0 ± 0.8 kcal/mol

Reactant: CN(C)CC(=O)O/N=C\CCO
Product: CN(C)CC(=O)ONC1CCO1
Barrier: 68.9 ± 0.8 kcal/mol
Reaction energy: +11.3 ± 0.8 kcal/mol

Reactant: CN(C)CC(=O)O/N=C\CCO
Product: CN(C)C=C=O.OCC/C=N\O
Barrier: 75.0 ± 0.8 kcal/mol
Reaction energy: +37.5 ± 0.8 kcal/mol